Calculated reactions, lowest barriers found (electronic energies, gas phase; relative to separate molecules; closed-shell steps only)

{"reactant": "C=C1C=CNC1.O=C1OC=C2CN12", "reactions_kcal_mol": [{"product": "O=C1O[C@@H]2CC3=C[C@H](NC3)[C@@]23CN13", "barrier": 12.4, "reaction_energy": -24.8, "error": 1.1, "type": "[4+2] cycloaddition"}, {"product": "C1=C2CN[C@@H]1[C@]1(OC=C3CN31)OC2", "barrier": 59.6, "reaction_energy": 44.8, "error": 0.9, "type": "[4+2] cycloaddition"}, {"product": "C1=C2CN[C@@H]1[C@@]1(OC=C3CN31)OC2", "barrier": 59.8, "reaction_energy": 42.5, "error": 0.9, "type": "[4+2] cycloaddition"}]}

---

{"reactant": "O=C1CC2=CC2C1=O", "reactions_kcal_mol": [{"product": "O=C1CC2(C=C2)C1=O", "barrier": 59.4, "reaction_energy": 2.5, "error": 2.0, "type": "[1,3] shift of a group"}, {"product": "O=C1C(O)=CC2=CC12", "barrier": 78.8, "reaction_energy": 4.4, "error": 0.3, "type": "[1,3] hydrogen shift"}]}